Calculated relative energies of isomers, kJ/mol (electronic energies, gas phase; best shapes found; from a machine-learned potential, ±3 kJ/mol)

C=N/C(C)=C(/O)C(=N)Cl  0
CC1=C(O)[C-](Cl)[NH+]=NC1  96
CC12CN1NC(Cl)=C2O  111